[1,3] hydrogen shift: 25 computed examples (gas phase, no zero-point energy; closed-shell steps only)

(barrier, reaction energy; kcal/mol)
CCC(N)(O)S | CCC([NH3+])(O)[S-] | 29.0 ± 0.4 | 15.6 ± 0.4
C=C(NC)C1=NCC1 | C/N=C(/C)C1=NCC1 | 68.9 ± 0.6 | 2.8 ± 0.6
CCC(CN)=C(N)N | CC/C(CN)=C(\[NH-])[NH3+] | 51.6 ± 0.6 | 36.5 ± 0.6
COC(CN)NC(=O)O | COC(CN)N=C(O)O | 49.7 ± 0.6 | 16.4 ± 0.6
CC(=O)CC(=[NH2+])[SiH3] | C=C(O)CC(=[NH2+])[SiH3] | 72.0 ± 0.6 | 10.7 ± 0.5
O=C1CC(=S)OCN1 | OC1=CC(=S)OCN1 | 61.4 ± 0.6 | 10.6 ± 0.6
C=C/N=C(/Br)CC1=NCC1=O | C=C/N=C(Br)\C=C1\NCC1=O | 71.1 ± 0.8 | 1.5 ± 0.8
CC(=[NH2+])Oc1ccccc1 | CC(=N)[OH+]c1ccccc1 | 59.0 ± 0.7 | 42.5 ± 0.7
CC(=O)C(C)([OH2+])C(C)(C)O | C=C(O)C(C)([OH2+])C(C)(C)O | 81.3 ± 0.5 | 11.2 ± 0.4
C/C=N\C(=O)C(C)C | C/C=N\C(O)=C(C)C | 71.7 ± 0.6 | 14.8 ± 0.6
CC(=[NH2+])S | CC([NH3+])=S | 49.5 ± 0.3 | 18.5 ± 0.3
NCC=[NH2+] | N/C=C/[NH3+] | 76.1 ± 0.3 | 7.7 ± 0.3
CC(=[NH2+])c1ccc(Cl)cc1 | C=C([NH3+])c1ccc(Cl)cc1 | 77.3 ± 0.8 | 21.9 ± 0.7
[NH2+]=C(CCl)CC(=O)O | [NH2+]=C(C=C(O)O)CCl | 58.4 ± 0.6 | 5.5 ± 0.6
CC(=[NH2+])c1ccc(F)cc1 | C=C(N)C1C=C[C+](F)C=C1 | 74.4 ± 0.8 | 53.5 ± 0.7
CC(=O)CCC=[NH2+] | C=C(O)CCC=[NH2+] | 71.2 ± 0.6 | 11.9 ± 0.5
NC(=O)CC=[NH2+] | N=C(O)CC=[NH2+] | 51.5 ± 0.4 | 12.1 ± 0.4
C=NC(C)(S)[SiH2]CO | C=[NH+]C(C)([S-])[SiH2]CO | 34.5 ± 0.6 | 22.3 ± 0.6
N=C1SNC(=S)C1(N)O | N=C1SN=C(S)C1(N)O | 39.9 ± 0.6 | 1.1 ± 0.6
CCC(=C=S)C(=N)C1=CS1 | C/C=C(\C=S)C(=N)C1=CS1 | 61.6 ± 0.7 | 1.8 ± 0.7
C=C(O)N(C)/N=C(\C)CBr | CC(=O)N(C)/N=C(\C)CBr | 46.1 ± 0.7 | -22.9 ± 0.7
COCC(=[NH2+])S | CO/C=C(/[NH3+])S | 73.0 ± 0.4 | 17.9 ± 0.4
NCNCC(N)C(N)=O | N=C(O)C(N)CNCN | 49.3 ± 0.6 | 14.5 ± 0.6
C[C@H]1O[C@@H]1CN=O | C[C@H]1O[C@@H]1/C=N/O | 62.1 ± 0.5 | -13.7 ± 0.5
CC(=[NH2+])O | C=C(N)[OH2+] | 84.5 ± 0.3 | 54.9 ± 0.3